Calculated barriers (gas phase, no zero-point energy; relative to separate molecules; closed-shell steps only; from a machine-learned potential)

Start: C#N.CC(=O)/C=C\CCl

| product | barrier (kJ/mol) |
|---|---|
| CC1=CC(CCl)N=CO1 | 115 ± 3 |
| C/C(O)=C/C(C#N)CCl | 136 ± 3 |
| CC(=O)C(C=N)/C=C/Cl | 153 ± 3 |
| CC(=C=CCCl)OC=N | 208 ± 3 |
| C=NOC(C)=C=CCCl | 320 ± 3 |

---

Start: C=CC(=O)CC(F)F.F

| product | barrier (kJ/mol) |
|---|---|
| O/C(=C\CF)CC(F)F | 98 ± 3 |
| C=CC(O)(F)CC(F)F | 138 ± 3 |
| O=C(CCF)CC(F)F | 197 ± 3 |
| C=CC(=O)F.CC(F)F | 271 ± 3 |

---

Start: N#CC(O)(CC(F)(F)F)Oc1ccccc1

| product | barrier (kJ/mol) |
|---|---|
| N#CC(=O)CC(F)(F)F.O=C1C=CC=CC1 | 183 ± 5 |
| N#CC(=O)CC(F)(F)F.Oc1ccccc1 | 193 ± 5 |
| O=C(CC(F)(F)F)Oc1ccccc1.[C-]#[NH+] | 217 ± 5 |
| O=C1C=CC=CC1N=C=C(O)CC(F)(F)F | 229 ± 5 |
| N#CC1(CC(F)(F)F)O[C@@H]2C=CC=C[C@H]2O1 | 338 ± 5 |
| N#C[C@@]1(O)OC2=CCC=C[C@@H]2[C@@H]1C(F)(F)F | 420 ± 5 |

---

Start: CC(=O)/C=C/F.c1ccncc1

| product | barrier (kJ/mol) |
|---|---|
| CC(=O)[C@@H]1[C@@H](F)[C@H]2C=C[C@@H]1N=C2 | 127 ± 4 |
| C=C(/C=C/F)OC1C=CC=CN1 | 156 ± 4 |
| C[C@@]1(/C=C/F)O[C@H]2C=C[C@@H]1N=C2 | 183 ± 4 |
| C=C(/C=C/F)OC1C=CC=NC1 | 259 ± 4 |
| C=C(/C=C/F)OC1CC=CC=N1 | 261 ± 4 |

---

Start: CCC1=C(C)CC(O)(F)C1

| product | barrier (kJ/mol) |
|---|---|
| CCC1=C(C)CC(=O)C1.F | 167 ± 3 |
| CCC1=C(C)CC(O)=C1.F | 224 ± 3 |
| C=C(CC)C(C)CC(=O)F | 289 ± 3 |
| CCC1=C(C)C=C(F)C1.O | 319 ± 3 |
| CC/C(C)=C(\C)CC(=O)F | 339 ± 3 |
| CCC(CC(=O)F)=C(C)C | 340 ± 3 |

---

Start: N#CC(O)(CCCO)B(O)O

| product | barrier (kJ/mol) |
|---|---|
| OCCCC(O)=C=NB(O)O | 191 ± 3 |
| N=C1OC1(CCCO)B(O)O | 329 ± 3 |
| OC[C@@H]1C[C@](O)(B(O)O)[C]N1 | 375 ± 3 |
| CCCO.N#CC(=O)B(O)O | 400 ± 3 |
| C[C@@H](O)C[C@@](O)(C#N)B(O)O | 423 ± 3 |

---

Start: C#CCCC(=O)/C=C/CC#N

| product | barrier (kJ/mol) |
|---|---|
| C#CCCC(=O)/C=C/C1C=N1 | 321 ± 9 |
| C#CCCC(=O)C=C=C.C#N | 441 ± 9 |

---

Start: CCC1=NOC1(C)C

| product | barrier (kJ/mol) |
|---|---|
| C=C(C)/C(CC)=N\O | 254 ± 2 |
| CC(C)=O.CC=C=N | 292 ± 3 |

---

Start: CON(SC)SC(O)N(C)O

| product | barrier (kJ/mol) |
|---|---|
| C/[S+]=N/SC(O)N(C)[O-].CO | 101 ± 3 |
| CO.[CH2-]/[S+]=N/SC(O)N(C)O | 116 ± 3 |

---

Start: C/C=C(\Cl)C#N.S=C1C[C@@H]2C[C@H]12

| product | barrier (kJ/mol) |
|---|---|
| C[C@H]1[C@@]2(C[C@@H]3C[C@@H]32)S[C@]1(Cl)C#N | 159 ± 9 |
| C[C@H](C(Cl)=C=N)[C@@H]1[C@H]2CC(=S)[C@H]21 | 333 ± 4 |

---

Start: C=CC(C)CN(O)CS

| product | barrier (kJ/mol) |
|---|---|
| C=CC(C)C[NH+](O)C[S-] | 130 ± 3 |
| C[C@@H]1CN(CS)O[C@@H]1C | 231 ± 3 |
| C=CC(C)/C=N/CS.O | 255 ± 3 |
| C=CC(C)C/N=C/S.O | 258 ± 3 |
| C[C@@H]1[C@@H](S)N(O)C[C@@H]1C | 365 ± 3 |

---

Start: O=C1NCN1

| product | barrier (kJ/mol) |
|---|---|
| C=N.N=C=O | 183 ± 2 |
| NCN=C=O | 339 ± 2 |